Isomers by computed energy, kcal/mol (gas phase, no zero-point energy; best shapes found; ±0.6 kcal/mol)

C[C@@H]1N[Si@@H](C)N(C)C1=O < CC1NC[SiH2]N(C)C1=O < C/C=N/C[SiH2]N(C)C=O < CC1=C(O)N(C)[SiH2]CN1 < C[C@@H]1N2C[SiH2]N(C)[C@@]12O < C=NC(=O)C(C)NC[SiH3]
0.0, 35.1, 49.9, 61.8, 72.2, 82.3

C[SiH2]N(C)C=N < CN1CN[SiH2]C1 < CN(C=N)C[SiH3] < CN/C=N/C[SiH3] < C/N=C/NC[SiH3] < [CH]N(C)C[SiH2]N
0.0, 13.4, 30.3, 31.7, 33.0, 48.2

CCC1SCC/C1=N\C < C=C/C(=N\C)C(S)CC < C=C/C(NC)=C(\S)CC
0.0, 18.9, 21.2

C[C@@]1(F)CO[C@@H](N)[C@@H]1F < CC(F)(CO)/C(F)=C/N < C[C@@]1(F)CO[C@]1(F)CN < C[C@@](F)(CO)[C@H](F)[C]N
0.0, 8.3, 10.4, 36.6

C[C@@H]1C[C@@H](C)SCP1 < CC1CCCPCS1 < CPC(C)CC(C)=S < C=[PH]1SC(C)CC1C < C=P[C@H](C)C[C@@H](C)S
0.0, 4.6, 14.2, 18.0, 19.9

COPC(C#N)C(C)(C)OC < CO/P=C(\C=N)C(C)(C)OC < COP1C(=N)C1C(C)(C)OC
0.0, 12.5, 28.0

C[C@@]1(N)S[C@@]1(C)F < C=C(F)C(C)(N)S < C=C(F)C(C)([NH3+])[S-]
0.0, 7.2, 27.3

C[C@@H]1CN=C(F)[C@@]2(Br)N[C@@H]12 < C/C=C\N=C(\F)C1(Br)CN1 < C=C/C=N\[C@@H](F)[C@]1(Br)CN1
0.0, 21.0, 26.0

COC(N)C(=O)Cl < CO/C(N)=C(/O)Cl < CO[C@@H]1N[C@@]1(O)Cl
0.0, 17.9, 29.3

C=C[C@@H]1CC[Si@H](Cl)[C@@H]1CC < C[C@@H]1CC[C@@H]2CC[SiH2][C@]21Cl < C[C@@H]1CC[C@]2(Cl)[SiH2]CC[C@@H]12 < C=C[C@@H]1CC[SiH2][C@@]1(Cl)CC < CC[C@]1(Cl)[SiH2][C@@H]2C[C@H]1[C@H]2C < C/C=C(\Cl)[SiH2]CC/C=C/C < C[C@@H]1[C@@H](C)[C@]2(Cl)[SiH2]CC[C@@H]12
0.0, 23.0, 23.2, 36.5, 45.7, 47.6, 48.9